Isomers by computed energy, kJ/mol (gas phase, no zero-point energy; best shapes found)

isomer,energy
O=CC1=CCC(O)CC(=O)O1,0
O=C/C=C/COC(=O)CC=O,28 ± 2
C=CC(C=O)OC(=O)CC=O,44 ± 2
C=C[C@H]1OC(=O)C=CO[C@H]1O,49 ± 2
C=CC(C=O)OC(=O)/C=C/O,54 ± 2
C=CC1=COC(O)(CC=O)O1,71 ± 2
C=C/C(=C\O)OC(=O)CC=O,71 ± 2
C=C[C@H]1O/C(=C/C=O)O[C@H]1O,76 ± 2

isomer,energy
C=C(/C=C/[Si](C)(C)C)NC(C)=O,0
CC(=O)/N=C(C)/C=C/[Si](C)(C)C,13 ± 4
C=C(/C=C/[Si](C)(C)C)/N=C(\C)O,42 ± 4

isomer,energy
CNCC#CC(C)=S,0
C=C(S)C#CCNC,25 ± 2
CC(S)=C=C1CN1C,92 ± 2
C=[NH+]CC=C=C(C)[S-],170 ± 9

isomer,energy
NC1CC(O)=C(Cl)CO1,0
NC(O)CC(O)=C=CCl,115 ± 3
C#C[C@](O)(Cl)C[C@H](N)O,123 ± 3